Computed reactions, easiest found (gas phase, electronic energies; relative to the pair in contact; products in contact; machine-learned potential, ±0.8 kcal/mol)

product, barrier, reaction energy (kcal/mol)

Reactions of COS(=O)(=O)OCc1cccs1.[OH-]
COS(=O)(=O)OCc1[c-]ccs1.O	7.3	4.3  (hydrogen transfer between molecules)
CO.O=S(=O)([O-])OCc1cccs1	9.7	-53.5  (substitution at carbon)
COS(=O)(=O)OCc1c[c-]cs1.O	15.8	8.5  (hydrogen transfer between molecules)

Reactions of COS(=O)(=O)OC.O=N[O-]
CON=O.COS(=O)(=O)[O-]	10.3	-22.3  (substitution at carbon)
C=O.COS(=O)[O-].O=NO	67.6	-3.0  (loss of formaldehyde)

Reactions of COS(=O)(=O)OCS(C)=O.[OH-]
COS(=O)(=O)O/C=S(\C)[O-].O	0.5	-10.0  (hydrogen transfer between molecules)
COS(=O)(=O)O/C=S(/C)[O-].O	6.4	-5.6  (hydrogen transfer between molecules)

Reactions of COS(=O)(=O)OCN.O=P([O-])(O)O
COP(=O)(O)O.NCOS(=O)(=O)[O-]	20.6	-17.2  (substitution at carbon)